Calculated reactions, lowest barriers found (gas phase, no zero-point energy; relative to separate molecules; closed-shell steps only)

product, barrier, reaction energy (kcal/mol)

C=C/C(=C1/CP1)C(C)N[SiH3]
C=C1PCC=C1C(C)N[SiH3]	27.0 ± 0.7	-28.6 ± 0.7  ([1,5] shift of a group)
C=C[C@@]1([C@H](C)N[SiH3])[C@@H]2CP21	38.2 ± 2.1	-5.7 ± 0.7
C/C=C1/[C@@H](C)N[SiH2][C@@]12CP2	40.1 ± 0.8	-30.3 ± 0.7
C/C=C(/C1=PC1)C(C)N[SiH3]	55.2 ± 0.7	-3.3 ± 0.7  ([1,5] hydrogen shift)

CNC#CC=S.P[C@@]12CC[C@@H]1C2
CNC=C=CS[C@H]1[C@H]2CC[C@]21P	56.1 ± 0.8	-19.9 ± 0.8  (addition)